Calculated reactions, lowest barriers found (electronic energies, gas phase; products apart; ±0.4 kcal/mol)

C/C=C/C[SiH2]S

| product | barrier (kcal/mol) | reaction energy (kcal/mol) | kind |
|---|---|---|---|
| C=CCC.[SiH2]=S | 27.3 | +30.6 |  |
| CC1CC[SiH2]S1 | 53.1 | -14.6 |  |
| C/C=C/C.[SiH2]=S | 56.9 | +28.1 |  |
| C[C@@H]1CC[Si@H]1S | 72.5 | -4.0 |  |
| C/C=C/C=[SiH2].S | 75.5 | +61.7 | loss of hydrogen sulfide |
| C/C=C/[SiH2]CS | 87.6 | +19.2 |  |

---

C=C/N=C\SC

| product | barrier (kcal/mol) | reaction energy (kcal/mol) | kind |
|---|---|---|---|
| C=[S+][CH-]/N=C\C | 42.0 | +31.8 | [1,6] hydrogen shift |
| CSC1CC=N1 | 46.6 | +9.2 | ring closure (ring of 4) |
| C.C=C=NC=S | 76.3 | +25.5 | loss of methane |

---

CC(S)ON=C=C=NS

| product | barrier (kcal/mol) | reaction energy (kcal/mol) | kind |
|---|---|---|---|
| CC(=O)S.N#C/C=N/S | 15.2 | -70.1 |  |
| CC=O.N#C/C(S)=N/S | 20.6 | -62.8 | loss of acetaldehyde |
| C=CS.O=NC=C=NS | 54.2 | +13.0 |  |